Isomers, calculated energies in kcal/mol (gas phase, no zero-point energy; best shapes found; from a machine-learned potential, ±0.6 kcal/mol)

| isomer | energy |
|---|---|
| N=CCCC(=S)N=C=O | 0.0 |
| C=CN1SC(=C)NC1=O | 3.8 |
| C=CN1SC(=C)N=C1O | 16.2 |
| C=CNSC(=C)N=C=O | 18.7 |
| O=C1CC2CC(=N1)SN2 | 32.1 |

---

| isomer | energy |
|---|---|
| CCCC1(Br)CCCOC1 | 0.0 |
| CCCC(Br)(C=O)CCC | 2.2 |
| C=CCC(Br)(CO)CCC | 11.1 |

---

| isomer | energy |
|---|---|
| C=C=CC(C)(C)C(N)=C=O | 0.0 |
| C=C(C=C(C)C)OC#CN | 21.9 |
| CC1(C)C=C(OC#CN)C1 | 30.2 |

---

| isomer | energy |
|---|---|
| F[C@@H]1NS[C@H]2N[C@@]12Cl | 0.0 |
| F[C@H]1SN[C@@H]2N[C@@]21Cl | 4.6 |
| F[C@]1(Cl)[C@@H]2NS[C@H]1N2 | 6.3 |
| F[C@@]1(Cl)C=N[C@H]1NS | 10.8 |

---

| isomer | energy |
|---|---|
| CC1=C(CF)NCNC1 | 0.0 |
| C=NCC(C)C(=N)CF | 9.1 |
| C=NC/C(C)=C(\N)CF | 12.6 |
| C[C@]12CNCN[C@H]1[C@H]2F | 14.7 |
| C=N/C(CF)=C(/C)CN | 17.7 |

---

| isomer | energy |
|---|---|
| CN[C@]1(C)CO[C@@H](S)O1 | 0.0 |
| CC1(C)COC(S)ON1 | 28.2 |
| CC(C)(CO)NOC=S | 28.8 |
| CC(C)(COC=S)NO | 30.0 |
| CC1(C)COC([S-])[NH+]1O | 36.0 |

---

| isomer | energy |
|---|---|
| OC1=C(SS)CNCC1 | 0.0 |
| OC1(S)CCNCC1=S | 6.5 |
| CCNCC(=C=O)SS | 17.7 |
| C=NCC(SS)C(=C)O | 22.3 |
| OC1=C(SS)C[NH2+]C[CH-]1 | 34.0 |

---

| isomer | energy |
|---|---|
| CC1=CC(C)(C)SC1(O)S | 0.0 |
| C/C(=C/C(C)(C)S)C(=O)S | 6.9 |
| C/C(=C/C(C)(C)S)C(O)=S | 9.2 |
| CC1=C(S)OSC(C)(C)C1 | 16.4 |

---

| isomer | energy |
|---|---|
| N=C(S)N(O)CCN | 0.0 |
| NCCN(O)C1NS1 | 25.4 |
| NCC[NH+]([O-])C1NS1 | 44.1 |

---

| isomer | energy |
|---|---|
| C=C1NC[C@H]2C=C[C@@]12F | 0.0 |
| C=C/C=C(/F)C(=C)N=C | 5.7 |
| C=NC(=C)C1(F)C=CC1 | 16.3 |
| FC1(C2=NCC2)C=CC1 | 18.6 |
| C=C=NCC1C=C(F)C1 | 20.8 |
| C=C1N(C)[C@H]2C=C[C@@]12F | 27.5 |
| C=N[C@]1(C)[C@H]2C=C[C@]21F | 41.5 |